Isomers, calculated energies in kcal/mol (electronic energies, gas phase; best shapes found; ±0.5 kcal/mol)

O=CCC1=CCCC1C1CCC1 < C=C(CC)[C@H]1CCC=C1[C@@H]1CO1 < C1=C([C@@H]2CO2)[C@@H](C2CCC2)CC1
0.0, 17.5, 22.2

O=C1C[C@@H]2CCC[C@]2(CO)O1 < CC1CCC=C1COC(=O)O < O=C1C[C@@H]2CC[C@H](O1)[C@H]2CO < O=C(O)CC1CCC=C1CO < C=C(O)OC1CCC=C1CO
0.0, 7.0, 9.0, 11.0, 46.8